Isomers by computed energy, kJ/mol (electronic energies, gas phase; best shapes found; from a machine-learned potential)

| isomer | energy |
|---|---|
| CCC[C@@H]1CNC[C@]1(N)O | 0 |
| CCCCCNCC(=N)O | 10 ± 3 |
| CCC[C-]1C[NH2+]CC1(N)O | 272 ± 3 |

| isomer | energy |
|---|---|
| CCCNC(=O)C(=S)Br | 0 |
| OC1=C(Br)SCCCN1 | 29 ± 3 |
| CCC/N=C(/O)C(=S)Br | 67 ± 3 |
| CCCN1C(=O)C1(S)Br | 148 ± 3 |

| isomer | energy |
|---|---|
| CCONC(=O)NC | 0 |
| CCO/N=C(/O)NC | 47 ± 2 |
| CCON/C(O)=N\C | 83 ± 2 |
| CCO/N=C(\[O-])[NH2+]C | 127 ± 2 |

| isomer | energy |
|---|---|
| C=C(S)C=O | 0 |
| C1O[C@@H]2S[C@H]12 | 121 ± 2 |
| SC1=COC1 | 126 ± 2 |